Computed reactions, easiest found (gas phase, no zero-point energy; products apart; from a machine-learned potential)

Reactant: CC(N)N(C)C#N
Product: CC=N.CN=C=N
Barrier: 158 ± 2 kJ/mol
Reaction energy: 95 ± 2 kJ/mol

Reactant: CC(N)N(C)C#N
Product: C=CN.CN=C=N
Barrier: 201 ± 2 kJ/mol
Reaction energy: 107 ± 2 kJ/mol

Reactant: CC(N)N(C)C#N
Product: CC=N.CNC#N
Barrier: 224 ± 2 kJ/mol
Reaction energy: 80 ± 2 kJ/mol

Reactant: CC(N)N(C)C#N
Product: CN1[C]NCC1N
Barrier: 307 ± 2 kJ/mol
Reaction energy: 77 ± 2 kJ/mol

Reactant: CC(N)N(C)C#N
Product: C.CN(C#N)C=N
Barrier: 426 ± 2 kJ/mol
Reaction energy: 48 ± 2 kJ/mol

Reactant: C=CC(=O)C(C)(C)CN=C
Product: CC1(C)CN2CC=C1OC2
Barrier: 208 ± 3 kJ/mol
Reaction energy: 155 ± 3 kJ/mol

Reactant: C=CC(=O)C(C)(C)CN=C
Product: C=CC(=O)C(=C)C.C=NC
Barrier: 224 ± 3 kJ/mol
Reaction energy: 97 ± 3 kJ/mol

Reactant: C=CC(=O)C(C)(C)CN=C
Product: C=C=C1OCNCC1(C)C
Barrier: 237 ± 3 kJ/mol
Reaction energy: 59 ± 3 kJ/mol

Reactant: C=CC(=O)C(C)(C)CN=C
Product: C=N[C@H]1[C@@H](C)C(=O)C1(C)C
Barrier: 254 ± 9 kJ/mol
Reaction energy: -6 ± 3 kJ/mol

Reactant: C=CC(=O)C(C)(C)CN=C
Product: C=C1C(=O)C(C)(C)C[NH+]1[CH2-]
Barrier: 275 ± 3 kJ/mol
Reaction energy: 210 ± 3 kJ/mol

Reactant: C=CC(=O)C(C)(C)CN=C
Product: C=NCC(=C)C.CC=C=O
Barrier: 280 ± 3 kJ/mol
Reaction energy: 118 ± 3 kJ/mol

Reactant: C=CC(=O)C(C)(C)CN=C
Product: [C-]#[N+]CC(C)(C)C(O)C=C
Barrier: 319 ± 3 kJ/mol
Reaction energy: 29 ± 3 kJ/mol

Reactant: C=CC(=O)C(C)(C)CN=C
Product: [CH]NCC(C)(C)C(=O)C=C
Barrier: 349 ± 3 kJ/mol
Reaction energy: 141 ± 3 kJ/mol

Reactant: BrC1=N[C@H]2O[C@@H]12
Product: Br[C@]12N=C[C@H]1O2
Barrier: 100 ± 2 kJ/mol
Reaction energy: 20 ± 2 kJ/mol

Reactant: BrC1=N[C@H]2O[C@@H]12
Product: O=CC1N=C1Br
Barrier: 107 ± 2 kJ/mol
Reaction energy: -105 ± 2 kJ/mol

Reactant: BrC1=N[C@H]2O[C@@H]12
Product: Brc1cocn1
Barrier: 146 ± 9 kJ/mol
Reaction energy: -271 ± 2 kJ/mol

Reactant: BrC1=N[C@H]2O[C@@H]12
Product: O=C1C=C(Br)N1
Barrier: 211 ± 9 kJ/mol
Reaction energy: -176 ± 2 kJ/mol

Reactant: BrC1=N[C@H]2O[C@@H]12
Product: BrC1=N[C]OC1
Barrier: 213 ± 2 kJ/mol
Reaction energy: -49 ± 2 kJ/mol

Reactant: CN(O)CC(=O)C[SiH3]
Product: C=C(O)C[SiH3].CN=O
Barrier: 205 ± 2 kJ/mol
Reaction energy: 140 ± 2 kJ/mol

Reactant: CN(O)CC(=O)C[SiH3]
Product: CN1CC(O)(C[SiH3])O1
Barrier: 216 ± 2 kJ/mol
Reaction energy: 54 ± 2 kJ/mol

Reactant: CN(O)CC(=O)C[SiH3]
Product: C/N=C/C(=O)C[SiH3].O
Barrier: 233 ± 2 kJ/mol
Reaction energy: -102 ± 2 kJ/mol

Reactant: CN(O)CC(=O)C[SiH3]
Product: CN(O)C/C(O)=C/[SiH3]
Barrier: 258 ± 2 kJ/mol
Reaction energy: 33 ± 2 kJ/mol

Reactant: CN(O)CC(=O)C[SiH3]
Product: C=NCC(=O)C[SiH3].O
Barrier: 259 ± 2 kJ/mol
Reaction energy: -83 ± 2 kJ/mol

Reactant: CN(O)CC(=O)C[SiH3]
Product: CN(O)/C=C(/O)C[SiH3]
Barrier: 275 ± 2 kJ/mol
Reaction energy: 42 ± 2 kJ/mol

Reactant: CN(O)CC(=O)C[SiH3]
Product: C.O=NCC(=O)C[SiH3]
Barrier: 466 ± 2 kJ/mol
Reaction energy: 90 ± 2 kJ/mol

Reactant: C=C(CC)C1=C2CC21
Product: C=C1CCC2CC=C12
Barrier: 142 ± 2 kJ/mol
Reaction energy: -196 ± 1 kJ/mol

Reactant: C=C(CC)C1=C2CC21
Product: C=C(CC)C1=CC=C1
Barrier: 215 ± 1 kJ/mol
Reaction energy: -52 ± 1 kJ/mol

Reactant: C=C(CC)C1=C2CC21
Product: CC/C(C)=C1\C2=CC21
Barrier: 289 ± 2 kJ/mol
Reaction energy: 34 ± 1 kJ/mol

Reactant: C=C(CC)C1=C2CC21
Product: CCC(C)=C1C2=C1C2
Barrier: 327 ± 2 kJ/mol
Reaction energy: 131 ± 1 kJ/mol

Reactant: CCC1=C(F)C(Cl)C(O)=CP1
Product: CCc1pcc(O)cc1F.Cl
Barrier: 131 ± 3 kJ/mol
Reaction energy: -66 ± 3 kJ/mol

Reactant: CCC1=C(F)C(Cl)C(O)=CP1
Product: CCC1(Cl)PC=C(O)C=C1F
Barrier: 147 ± 3 kJ/mol
Reaction energy: 7 ± 3 kJ/mol

Reactant: CCC1=C(F)C(Cl)C(O)=CP1
Product: CCC1=PCC(O)(Cl)C=C1F
Barrier: 172 ± 3 kJ/mol
Reaction energy: -17 ± 3 kJ/mol